Calculated reactions (electronic energies, gas phase; closed-shell steps only)

CC[C@@:1]1([CH3:2])[C@H](F)C[C@@H](C)[S:3]1>>CC[C:1]([C@H](F)C[C@@H](C)[SH:3])=[CH2:2]
broken C1-S3, C2-H4; formed S3-H4
barrier 70.2 ± 0.7 kcal/mol, ΔE = +21.3 ± 0.7 kcal/mol

CC[C@@]1(C)[C@H](F)C[C@@H:2]([CH3:3])[S:1]1>>CC[C@@](C)([C@H](F)C[CH:2]=[CH2:3])[SH:1]
broken S1-C2, C3-H4; formed S1-H4
barrier 77.5 ± 0.7 kcal/mol, ΔE = +21.0 ± 0.7 kcal/mol

CC[C@@]1(C)[C@H](F)[CH2:3][C@@H:2](C)[S:1]1>>CC[C@@](C)([C@H](F)/[CH:3]=[CH:2]/C)[SH:1]
broken S1-C2, C3-H4; formed S1-H4
barrier 79.4 ± 2.1 kcal/mol, ΔE = +21.0 ± 0.7 kcal/mol